Calculated reactions, lowest barriers found (gas phase, electronic energies; reactants and products apart; closed-shell steps only)

reaction, reaction energy, barrier (kcal/mol)
COC(=O)C(C)(N)C=O>>C=C(C=O)C(=O)OC.N  16 ± 1  66 ± 1
COC(=O)C(C)(N)C=O>>CO[C@@]1(O)N[C@@]1(C)C=O  33 ± 1  68 ± 1
COC(=O)C(C)(N)C=O>>CO[C@@]1(O)N[C@]1(C)C=O  32 ± 1  71 ± 1
CC1CCN/C1=N\N>>CC1CCN/C1=[NH+]\[NH-]  28 ± 1  64 ± 1
CC1CCN/C1=N\N>>C=N/C(=N\N)C(C)C  20 ± 1  112 ± 1
C[Si@@H]1C[C@@H]2N[C@@]1(C)N(C#N)O2>>CC1=N[C@H](ON=C=N)C[Si@H]1C  14 ± 1  43 ± 1
C[Si@@H]1C[C@@H]2N[C@@]1(C)N(C#N)O2>>CC1=NO[C@@H](NC#N)C[Si@H]1C  -4 ± 1  66 ± 1
C/C=C/C(C)F.N#CN1NNC1=S>>C/C(F)=C/C(C)C(=N)N1NNC1=S  -31 ± 1  32 ± 1
C/C=C/C(C)F.N#CN1NNC1=S>>C=C[C@@H](C(=N)N1NNC1=S)[C@@H](C)F  -25 ± 1  40 ± 1
C/C=C/C(C)F.N#CN1NNC1=S>>C[C@H](C[C@@H](C)F)N1NC(=S)N1C#N  -26 ± 1  61 ± 1
C=CC(=N)C(=S)[C@H]1C[C@@H](C)C1>>CC1CC(=C=S)C1.CC=C=N  38 ± 1  81 ± 1
C=CC(=N)C(=S)[C@H]1C[C@@H](C)C1>>C=CCC(C)C(=S)C(=N)C=C  -1 ± 1  96 ± 1
C[C@@H]1N[C@H](Cl)OCO1>>CC1N=COCO1.Cl  7 ± 1  16 ± 1
C[C@@H]1N[C@H](Cl)OCO1>>CC(NC=O)OCCl  -10 ± 1  41 ± 1
C[C@@H]1N[C@H](Cl)OCO1>>CC(Cl)OCOC=N  6 ± 1  56 ± 1
C[C@@H]1N[C@H](Cl)OCO1>>C/C=N/C(Cl)OCO  10 ± 1  66 ± 1
C[C@@H]1N[C@H](Cl)OCO1>>CC1N=C(Cl)OCO1.[H][H]  25 ± 1  102 ± 1
CSC(C)/C(C)=C/N>>C/C=C(\C)CN.C=S  33 ± 1  46 ± 1
CSC(C)/C(C)=C/N>>C/C=C(/C)CN.C=S  34 ± 1  49 ± 1
CSC(C)/C(C)=C/N>>C=C(C=N)C(C)SC.[H][H]  35 ± 1  69 ± 1
CSC(C)/C(C)=C/N>>CS[C@@H](C)[C@@H](C)C=N  2 ± 1  72 ± 1
CSC(C)/C(C)=C/N>>C[C@@H]1S[C@@H](N)C1(C)C  -4 ± 1  78 ± 1
N=C(Br)[C-]1C2=C[S+]21>>C#CC(=S)C(=N)Br  -60 ± 1  10 ± 2
N=C(Br)[C-]1C2=C[S+]21>>N=C(Br)C#CC=S  -60 ± 1  10 ± 2
N=C(Br)[C-]1C2=C[S+]21>>BrC1=C2SC=C2N1  -9 ± 1  18 ± 1